Easiest reactions found, calculated (electronic energies, gas phase; products apart; closed-shell steps only; ±0.6 kcal/mol)

**CC1(Cl)C=C(F)CO1**

| product | barrier (kcal/mol) | reaction energy (kcal/mol) |
|---|---|---|
| Cc1cc(F)co1.Cl | 26 | +4 |
| CC1=CC(F)(Cl)CO1 | 29 | -5 |
| C[C@@]12OC[C@]1(F)[C@@H]2Cl | 48 | +37 |
| C=C(F)C(Cl)C(C)=O | 56 | 0 |
| C=C(Cl)/C=C(/F)CO | 71 | +15 |
| C.Fc1coc(Cl)c1 | 81 | +14 |

* * *

**C=N[C@@H]1C=C(C)[C@H]1O**

| product | barrier (kcal/mol) | reaction energy (kcal/mol) |
|---|---|---|
| C=N/C=C/C(C)=C/O | 24 | -14 |
| C#N.C[C@@H]1C=C[C@@H]1O | 51 | +6 |
| C/N=C/C=C(/C)C=O | 58 | -22 |
| C=N[C@@H]1C[C@@]2(C)O[C@@H]12 | 72 | +10 |

* * *

**OCC(=S)CC(O)Cl**

| product | barrier (kcal/mol) | reaction energy (kcal/mol) |
|---|---|---|
| Cl.O=CCC(=S)CO | 38 | +14 |
| C=C(S)CO.O=CCl | 42 | +18 |
| Cl.O/C=C/C(=S)CO | 45 | +14 |
| OC[C@@]1(S)C[C@H](Cl)O1 | 50 | +12 |
| Cl.O/C=C\C(=S)CO | 53 | +12 |
| O/C=C(/S)CC(O)Cl | 56 | +1 |
| OC/C(S)=C/C(O)Cl | 64 | +6 |

* * *

**NC[SH+]c1ncc[n-]1**

| product | barrier (kcal/mol) | reaction energy (kcal/mol) |
|---|---|---|
| NCSc1ncc[nH]1 | 18 | -41 |

* * *

**C=C=C1C/C1=C/Cl**

| product | barrier (kcal/mol) | reaction energy (kcal/mol) |
|---|---|---|
| C#CC1=C(CCl)C1 | 59 | +5 |
| C=C1C2=C(C2)C1Cl | 73 | +39 |

* * *

**N/C(O)=C\N=O**

| product | barrier (kcal/mol) | reaction energy (kcal/mol) |
|---|---|---|
| NC1(O)C=NO1 | 23 | +5 |
| NC(O)=C=NO | 48 | +19 |